Computed reactions and their energies (gas phase, electronic energies; relative to the pair in contact; products in contact; ±0.7 kcal/mol)

C=[O+]C.COCOCC#N

| product | reaction energy (kcal/mol) |
|---|---|
| C=O.C[N+]#CCOCOC | -11.5 |